Calculated reactions (gas phase, electronic energies; closed-shell steps only)

# C[C@@H]1[C@@H](O)[C@H]1CCN

| product | barrier (kJ/mol) |
|---|---|
| CCC(C=O)CCN | 291 ± 2 |
| CC(C=O)CCCN | 296 ± 2 |
| C=N.C[C@@H]1C(O)[C@H]1C | 343 ± 9 |

# [O-]C12C=S1#[N+]2

| product | barrier (kJ/mol) |
|---|---|
| O=C1C2SN12 | 80 ± 8 |

# SBC(Br)C#CS

| product | barrier (kJ/mol) |
|---|---|
| SBC(S)=C=CBr | 81 ± 2 |
| SC#CCB(S)Br | 92 ± 2 |
| SC=C=CBr.[BH-]#[S+] | 129 ± 2 |
| SBC=C=C(S)Br | 182 ± 9 |
| S=C=CC(Br)BS | 192 ± 2 |

# C/C=C(CBr)/C(C=O)=C\O

| product | barrier (kJ/mol) |
|---|---|
| CCC(CBr)=C(C=O)C=O | 117 ± 3 |
| Br.C=CC(=C)/C(C=O)=C\O | 191 ± 3 |
| CBr.CC=C=C(C=O)C=O | 333 ± 3 |